Calculated reactions, lowest barriers found (gas phase, electronic energies; products apart; closed-shell steps only; machine-learned potential, ±0.6 kcal/mol)

C[C@@H](F)[C@H](O)OO

| product | reaction energy (kcal/mol) | barrier (kcal/mol) |
|---|---|---|
| CC(F)C=O.OO | 19.0 | 50.0 |

CC1=C=C(Cl)CCC1

| product | reaction energy (kcal/mol) | barrier (kcal/mol) |
|---|---|---|
| C=C.C=C(Cl)C#CC | 20.8 | 47.9 |
| CC1=CCCC#C1.Cl | 33.4 | 59.2 |
| CC1(Cl)C#CCCC1 | 10.7 | 60.1 |
| CC1=C=C=CCC1.Cl | 42.6 | 70.5 |

C[C@@H]1CO[C@@]1(C)ON

| product | reaction energy (kcal/mol) | barrier (kcal/mol) |
|---|---|---|
| C/C=C(\C)ON.C=O | 22.2 | 52.5 |
| C=C(ON)C(C)CO | 2.5 | 73.1 |

BC[C@@]1(OC)C[C@@H](OCC)S1

| product | reaction energy (kcal/mol) | barrier (kcal/mol) |
|---|---|---|
| B/C=C(/CC(S)OCC)OC | -0.4 | 42.3 |
| BCC1(OC)C=CS1.CCO | 22.8 | 70.4 |
| BCC(S)(/C=C/OCC)OC | 7.5 | 85.8 |